Computed reactions, easiest found (electronic energies, gas phase; relative to the pair in contact; products in contact; closed-shell steps only)

Start: FCOC(F)(F)F.[Br-]
- FCBr.[O-]C(F)(F)F: activation energy 1.08 ± 0.02 eV; reaction energy +0.39 ± 0.03 eV
- FC(F)(F)OCBr.[F-]: activation energy 1.77 ± 0.02 eV; reaction energy +1.47 ± 0.03 eV
- FC(F)(F)Br.[O-]CF: activation energy 3.64 ± 0.02 eV; reaction energy +2.52 ± 0.03 eV
- OC(F)C(F)(F)F.[Br-]: activation energy 3.90 ± 0.02 eV; reaction energy -0.65 ± 0.02 eV

Start: NCCF.[Br-]
- NCCBr.[F-]: activation energy 1.57 ± 0.02 eV; reaction energy +1.17 ± 0.02 eV
- C=CN.F.[Br-]: activation energy 2.90 ± 0.02 eV; reaction energy -0.42 ± 0.02 eV
- N=CCF.[Br-].[H][H]: activation energy 3.59 ± 0.02 eV; reaction energy +1.29 ± 0.02 eV
- C=CF.N.[Br-]: activation energy 4.44 ± 0.02 eV; reaction energy +0.59 ± 0.02 eV

Start: N#CCCF.[Br-]
- FCCBr.[C-]#N: activation energy 2.47 ± 0.02 eV; reaction energy +1.86 ± 0.02 eV
- C#N.C=CF.[Br-]: activation energy 3.75 ± 0.02 eV; reaction energy +0.99 ± 0.02 eV
- FCBr.[CH2-]C#N: activation energy 4.14 ± 0.02 eV; reaction energy +2.79 ± 0.02 eV

Start: FCc1ccc(Cl)cc1.[Br-]
- Clc1ccc(CBr)cc1.[F-]: activation energy 1.52 ± 0.03 eV; reaction energy +1.17 ± 0.03 eV
- FCc1ccc(Br)cc1.[Cl-]: activation energy 1.85 ± 0.03 eV; reaction energy +0.97 ± 0.03 eV

Start: O=C(O)CCF.[Br-]
- OC(O)=CCF.[Br-]: activation energy 1.79 ± 0.02 eV; reaction energy +0.63 ± 0.02 eV
- CCF.O=C=O.[Br-]: activation energy 2.03 ± 0.02 eV; reaction energy -0.34 ± 0.02 eV
- C=C([O-])O.FCBr: activation energy 2.84 ± 0.02 eV; reaction energy +2.45 ± 0.03 eV
- FCCBr.O=[C-]O: activation energy 3.21 ± 0.02 eV; reaction energy +2.92 ± 0.03 eV

Start: CF.[Br-]
- CBr.[F-]: activation energy 1.44 ± 0.01 eV; reaction energy +1.40 ± 0.01 eV

Start: CC(=O)CF.[Br-]
- CC(=O)CBr.[F-]: activation energy 2.93 ± 0.02 eV; reaction energy +1.09 ± 0.03 eV

Start: FCS.[Br-]
- F.[S-]CBr: activation energy 1.66 ± 0.01 eV; reaction energy +0.27 ± 0.02 eV
- SCBr.[F-]: activation energy 1.72 ± 0.01 eV; reaction energy +1.65 ± 0.02 eV
- FCBr.[SH-]: activation energy 1.81 ± 0.01 eV; reaction energy +1.48 ± 0.02 eV